Calculated reactions, lowest barriers found (gas phase, no zero-point energy; products apart; machine-learned potential)

From C[C@@]12C[C@@H]([C@H]1F)[C@@]2(N)O
* C[C@]12C[C@H](C1=O)[C@H]2F.N, Ea = 37.9 ± 0.7 kcal/mol; ΔE 7.7 ± 0.6 kcal/mol
* C[C@@]1(C(=N)O)CC[C@H]1F, Ea = 46.7 ± 0.7 kcal/mol; ΔE -33.9 ± 0.6 kcal/mol
* C[C@H]1C[C@H](C(=N)O)[C@H]1F, Ea = 48.4 ± 0.7 kcal/mol; ΔE -33.4 ± 0.6 kcal/mol
* C[C@]12C[C@H](C1=N)[C@H]2F.O, Ea = 55.4 ± 0.6 kcal/mol; ΔE 13.6 ± 0.6 kcal/mol


From C=C(F)CCC(S)Br
* Br.C=C(F)CCC=S, Ea = 39.4 ± 0.6 kcal/mol; ΔE 18.6 ± 0.6 kcal/mol
* C[C@@]1(F)CC[C@H](Br)S1, Ea = 49.8 ± 0.6 kcal/mol; ΔE -21.2 ± 0.6 kcal/mol
* F[C@@H]1CC[C@@H](Br)SC1, Ea = 62.2 ± 2.1 kcal/mol; ΔE -20.5 ± 0.6 kcal/mol
* C#CCCC(S)Br.F, Ea = 74.1 ± 0.6 kcal/mol; ΔE 27.2 ± 0.6 kcal/mol
* C=C=CCC(S)Br.F, Ea = 76.5 ± 0.6 kcal/mol; ΔE 27.1 ± 0.6 kcal/mol
* F[C@@H]1CC[C@H](Br)SC1, Ea = 84.4 ± 0.6 kcal/mol; ΔE -18.0 ± 0.6 kcal/mol
* C=C(F)CC.S=CBr, Ea = 90.2 ± 2.1 kcal/mol; ΔE 22.4 ± 0.6 kcal/mol